Addition, calculated (gas phase, no zero-point energy; relative to separate molecules; closed-shell steps only; ±0.8 kcal/mol)

(barrier, reaction energy; kcal/mol)
- C=C(O)C1PS1.S=C1C=NC1 → C=C(O[C@]1(S)C=NC1)[C@@H]1PS1: 34.3, -8.4
- Cl/C=C1\C=CN1.OCC1=C(S)C1 → SC1=C(COC2C/C(=C\Cl)N2)C1: 35.6, -28.8
- CCC(F)C=O.NOC(=O)NS → CC[C@H](F)[C@@H](O)O/C(=N\S)ON: 40.5, 4.3
- C=C(N)OC.NC(CCl)NS → CO[C@](C)(N)N[C@H](CCl)NS: 43.0, -18.1
- C#CC(C)Br.CC(F)(Cl)CO → C=C(OC[C@](C)(F)Cl)[C@@H](C)Br: 50.3, -34.3
- COC(C)[SiH3].N#CC1=NC1=N → COC(C)[SiH2]N1C(=N)C1=C=N: 52.2, -21.0